Loss of bromomethane, calculated reaction energy and barrier (gas phase, electronic energies; products apart; closed-shell steps only; ±0.7 kcal/mol)

(reaction energy, barrier; kcal/mol)
O=C(O)C/C(O)=C/C(=O)CBr → CBr.O=C=CC(=O)CC(=O)O: +23.1, 64.9
C=CC/C(O)=C/C(=O)CBr → C=CCC(=O)C=C=O.CBr: +24.7, 65.0
CN(C)C(F)(Br)OC=O → C/N=C(\F)OC=O.CBr: +10.8, 72.4
O=C(/C=C(/O)CF)CBr → CBr.O=C=C/C(O)=C/F: +31.8, 82.5
CC[C@@H](CBr)[C@@](C)(CC)SC → C/C=C/C(C)(CC)SC.CBr: +18.4, 105.7